Loss of hydrogen chloride, calculated barrier and reaction energy (gas phase, no zero-point energy; products apart; closed-shell steps only; machine-learned potential, ±0.6 kcal/mol)

barrier, reaction energy in kcal/mol
C=CC(=C)C(Cl)(CC)NC>>C=CC(=C)/C(=C/C)NC.Cl  21.7  +18.1
CCC1=CCC(C)(Cl)O1>>CCc1ccc(C)o1.Cl  32.6  +4.1
C=CC(C)(Cl)N1CN1>>C=CC(=C)N1CN1.Cl  34.6  +16.3
CC1(Cl)C=C=CCS1>>C=C1C=C=CCS1.Cl  36.0  +13.6
BC[C@@H](OC)[C@@](C)(Cl)C(=O)F>>BCC(OC)C(=C)C(=O)F.Cl  48.0  +15.7
C[BH2-]O/C(C)=[O+]\CCCl>>C=C/[O+]=C(/C)O[BH2-]C.Cl  69.0  +19.7